Calculated reactions, lowest barriers found (electronic energies, gas phase; reactants and products apart; ±0.03 eV)

reaction, barrier, reaction energy (eV)
N[C@H](O)O[C@H](P)C(=O)C=O>>NC=O.O=CC(=O)C(O)P  1.33  -0.03
N[C@H](O)O[C@H](P)C(=O)C=O>>NC(O)O.O=CC(=O)C=P  2.33  0.46
N[C@H](O)O[C@H](P)C(=O)C=O>>N=COC(P)C(=O)C=O.O  2.38  0.36
N[C@H](O)O[C@H](P)C(=O)C=O>>N[C@H](O)O[C@H](P)[C]O.[C-]#[O+]  2.78  2.09
CC#CC(=O)S.F/N=C(\Cl)SCl>>C=C=C(C(=O)S)C(Cl)(NF)SCl  1.51  -0.61
CC1C=NC1=S.FC1C=CS1>>C[C@H]1C2=N[C@H]1[C@H]1[C@@H](S2)S[C@@H]1F  1.04  -0.24
CC1C=NC1=S.FC1C=CS1>>C[C@H]1C2=N[C@H]1[C@H]1S[C@H](F)[C@H]1S2  1.06  -0.48
CC1C=NC1=S.FC1C=CS1>>C[C@H]1C2=N[C@@H]1[C@H]1S[C@H](F)[C@H]1S2  1.12  -0.38
CC1C=NC1=S.FC1C=CS1>>C[C@H]1C=N[C@@H]1S[C@H]1C=C(F)S1  1.36  -0.88